Computed barriers and reaction energies (gas phase, no zero-point energy; relative to the pair in contact; products in contact)

reactant: C=CC[CH2:1][O:2]S(C)(=O)=O.[Cl-:3]
product: C=CC[CH2:1][Cl:3].CS(=O)([O-])=[O:2]
bonds: broken C1–O2; formed C1–Cl3
reaction energy: -15.1 ± 0.7 kcal/mol
barrier: 13.7 ± 0.7 kcal/mol

reactant: C=C[CH2:3][CH2:1][O:2]S(C)(=O)=O.[Cl-:4]
product: C=C[CH:3]=[CH2:1].CS(=O)([O-])=[O:2].[ClH:4]
bonds: broken C1–O2, C3–H5; formed H5–Cl4
reaction energy: +4.0 ± 0.7 kcal/mol
barrier: 24.6 ± 0.7 kcal/mol

reactant: C=CCCO[S:1](=O)(=O)[CH3:2].[Cl-:3]
product: C=CCCO[S:1](=O)[O-].[CH3:2][Cl:3]
bonds: broken S1–C2; formed C2–Cl3
reaction energy: +10.6 ± 0.7 kcal/mol
barrier: 29.5 ± 0.7 kcal/mol

reactant: C=CC[CH2:1][O:2][S:3](C)(=O)=O.[Cl-]
product: C=CC[CH:1]=[O:2].C[SH:3](=O)=O.[Cl-]
bonds: broken C1–H4, O2–S3; formed S3–H4
reaction energy: +6.5 ± 0.8 kcal/mol
barrier: 66.1 ± 2.1 kcal/mol